Computed activation energies (gas phase, electronic energies; closed-shell steps only; machine-learned potential)

From CON[C@H]1C(=N)CN[Si@@H]1C
  CO.C[SiH]1NCC(=N)C1=N   barrier 52.2 ± 0.7 kcal/mol

From C#CC(CC(C)=O)OC(C)=O
  CC(=O)CC=C=COC(C)=O   barrier 43.2 ± 0.5 kcal/mol
  C=C(/C=C/C(C)=O)OC(C)=O   barrier 70.9 ± 0.5 kcal/mol
  CC(=O)OC1C=COC(C)=C1   barrier 81.0 ± 0.5 kcal/mol
  CC(=O)OC1=C=CC(C)(O)C1   barrier 85.6 ± 0.4 kcal/mol
  CC(=O)CC1=C=CC(C)(O)O1   barrier 87.2 ± 2.1 kcal/mol
  C=C1[C@H](C(C)=O)[C@H]1OC(C)=O   barrier 91.6 ± 0.4 kcal/mol

From [O-]/C=C/C(O)F
  F.O=C/C=C\[O-]   barrier 7.5 ± 0.4 kcal/mol